Computed reactions and their energies (electronic energies, gas phase; reactants and products apart; closed-shell steps only; from a machine-learned potential)

reaction, reaction energy (kcal/mol)
C=C[C@H](CCC)[C@]1([SiH2]O)NO1 -> C=CC(CCC)/C(=[NH+]/[O-])[SiH2]O | -14.3 ± 0.8
C=C[C@H](CCC)[C@]1([SiH2]O)NO1 -> C=CC(CCC)C(=N)O[SiH2]O | -88.3 ± 0.8
C=C[C@H](CCC)[C@]1([SiH2]O)NO1 -> CCC/C=C/COC(=N)[SiH2]O | -46.5 ± 0.8
C=C[C@H](CCC)[C@]1([SiH2]O)NO1 -> C=C[C@H](CCC)C(=O)[Si@H](N)O | -78.3 ± 0.8
C=C1C[C@]12S[C@@H]2C -> C=C1C/C1=C(/C)S | 1.5 ± 0.5
C=C1C[C@]12S[C@@H]2C -> C=C1CC1C(C)=S | -8.4 ± 0.5
C=C1C[C@]12S[C@@H]2C -> C=CSC1=C(C)C1 | 8.8 ± 0.5
CCC1=CCNC(=O)C1=O -> CCC1=CCN=C(O)C1=O | 5.7 ± 0.7
CCC1=CCNC(=O)C1=O -> O=C1NCCC2(CC2)C1=O | 9.3 ± 0.7
CCC1=CCNC(=O)C1=O -> CCc1cc[nH]c(=O)c1O | -17.5 ± 0.7
CCC1=CCNC(=O)C1=O -> CCC(=C=O)CCN=C=O | 16.3 ± 0.7
CCC1=CCNC(=O)C1=O -> OC1=C2OCCC2=CCN1 | 28.0 ± 0.7
O[C@H]1O[C@@H]2CC[C@H]1C2 -> O=C[C@H]1CC[C@@H](O)C1 | 2.2 ± 0.3
O[C@H]1O[C@@H]2CC[C@H]1C2 -> O=COC1CCCC1 | -7.9 ± 0.3
CNC(C#N)N(C)S -> C/N=C\C#N.CNS | 17.1 ± 0.6
CNC(C#N)N(C)S -> C/N=C/C#N.CNS | 17.5 ± 0.6
CNC(C#N)N(C)S -> C=N.CN(S)C=C=N | 46.5 ± 0.6
CC#CNC#N.CC1(F)NCS1 -> C/C(=[C-]\NC#N)[NH+]1CSC1(C)F | 16.4 ± 0.8
CC#CNC#N.CC1(F)NCS1 -> CC#CNC(=N)N1CSC1(C)F | -29.3 ± 0.8
CC#CNC#N.CC1(F)NCS1 -> C[C@H]([C]NC#N)N1CS[C@]1(C)F | 0.6 ± 0.8
C/C(=C\C#N)C(N)O -> C/C(C=O)=C\C#N.N | 9.0 ± 0.6
C/C(=C\C#N)C(N)O -> C/C(C=N)=C\C#N.O | 11.4 ± 0.6
C/C(=C\C#N)C(N)O -> C/C=C\C#N.N=CO | 12.3 ± 0.6
C/C(=C\C#N)C(N)O -> CC(=C=C=N)C(N)O | 38.7 ± 0.6
CCC(O)=[N+]=C=C([O-])Br -> CCC(=O)N=C=C(O)Br | -3.6 ± 0.6
CCC(O)=[N+]=C=C([O-])Br -> O=C(Br)C1CCC(O)=N1 | -51.6 ± 0.6
CCC(O)=[N+]=C=C([O-])Br -> [C-]#[N+]C(O)(CC)O[C]Br | 35.2 ± 0.6
CCC(O)=[N+]=C=C([O-])Br -> C/C=C(\O)N=C=C(O)Br | 9.8 ± 0.7
OC1=CCCC=C1S -> OC1=C(S)CCC=C1 | -3.3 ± 0.6
OC1=CCCC=C1S -> OC1=C(S)C=CCC1 | -4.5 ± 0.6
OC1=CCCC=C1S -> O=C1CCCC=C1S | -13.7 ± 0.6
OC1=CCCC=C1S -> OC12CCCC=C1S2 | 20.3 ± 0.6
OC1=CCCC=C1S -> O[C@H]1[C@@H]2CC=C[C@]12S | 16.8 ± 0.6
OC1=CCCC=C1S -> O[C@]12C=CC[C@H]1[C@@H]2S | 16.3 ± 0.6
OC1=CCCC=C1S -> O=C=CCC/C=C/S | 18.9 ± 0.6
C=C(C=O)C(=C=N)ON -> N=C=C1O[NH2+]C/C1=C\[O-] | 34.0 ± 0.7
C=C(C=O)C(=C=N)ON -> C/C(C=O)=C(\C#N)ON | -29.4 ± 0.7
C=C(C=O)C(=C=N)ON -> C=C1C(=C=N)ONC1O | -2.7 ± 0.6
BCF.C[BH-]1C[S+]1C -> C[S+]1C[BH-]1CBCF.[H][H] | -4.5 ± 0.6
BCF.C[BH-]1C[S+]1C -> CF.C[S+]1[BH2-]CBC1 | -13.2 ± 0.6
C=C=NC1=CNN1O -> C=C=N/C(C=N)=N\O | -44.6 ± 0.6
C=C=NC1=CNN1O -> C=C=N/C(=C/N)N=O | -36.4 ± 0.6
C=C=NC1=CNN1O -> C=C=NC1=CN=N1.O | 10.8 ± 0.6
C=C=NC1=CNN1O -> C#C/N=C1\CNN1O | 2.4 ± 0.6
C=C=NC1=CNN1O -> Cc1nc(C=N)no1 | -95.9 ± 0.6